Easiest reactions found, calculated (electronic energies, gas phase; relative to the pair in contact; products in contact; closed-shell steps only)

reaction, barrier, reaction energy (kcal/mol)
C=C/C=C/CC#N.C[S-] >> C=C/C=C/[CH-]C#N.CS  8.4 ± 0.6  0.5 ± 0.6
C=C/C=C/c1ccc([N+](=O)[O-])cc1.C[O-] >> COC/C=C/C=C1C=CC(=[N+]([O-])[O-])C=C1  12.1 ± 1.1  -23.8 ± 1.1
C=C/C=C\C1CO1.[C-]#N >> C=C/C=C\C([O-])CC#N  13.7 ± 0.6  -26.0 ± 0.6
C=C/C=C\C1CO1.[C-]#N >> C=C/C=C\C(C#N)C[O-]  14.0 ± 0.7  -21.6 ± 0.6
C=C/C=C\C1CO1.[C-]#N >> C=C/C=C\C=C.N#C[O-]  49.6 ± 0.7  -43.1 ± 0.6
C=C/C=C/CC#N.[OH-] >> C=C/[C-]=C/CC#N.O  9.0 ± 0.6  7.1 ± 0.6
C=C/C=C/CC#N.[OH-] >> C=[C-]/C=C/CC#N.O  16.7 ± 0.6  12.5 ± 0.6
C=C/C=C/CC#N.[OH-] >> O.[CH-]=C/C=C/CC#N  17.3 ± 0.6  15.2 ± 0.6
C=C/C=C/CC#N.[OH-] >> [CH2-]C(O)/C=C/CC#N  22.7 ± 0.6  18.7 ± 0.6
C=C(C)c1ccc(C#N)cc1.O=N[O-] >> C=C(C)ON=O.N#Cc1cc[c-]cc1  75.3 ± 1.0  66.8 ± 1.0
C=C/C=C\C=C.CC#[O+] >> C=C=[O+]CC/C=C\C=C  38.8 ± 0.4  23.0 ± 0.4
C=C/C=C/C(C)C.[CH2-]C#N >> [CH2-]/C=C/C(CC#N)C(C)C  12.0 ± 0.7  -0.4 ± 0.7
C=C/C=C/C(C)C.[CH2-]C#N >> C=CC([CH-]C(C)C)CC#N  22.5 ± 0.7  12.0 ± 0.7
C=C/C=C/C(C)C.[CH2-]C#N >> [CH2-]C(/C=C/C(C)C)CC#N  24.0 ± 0.7  16.6 ± 0.7
C=C/C=C/C(C)C.[CH2-]C#N >> C=C/[C-]=C/C(C)C.CC#N  24.2 ± 0.7  20.4 ± 0.7
C=C/C=C/C(C)C.[CH2-]C#N >> C=C/C=[C-]/C(C)C.CC#N  25.0 ± 0.7  22.3 ± 0.7
C=C/C=C/C(C)C.[CH2-]C#N >> C=[C-]/C=C/C(C)C.CC#N  26.5 ± 0.7  23.6 ± 0.7
C=C/C=C/C(C)C.[CH2-]C#N >> CC#N.[CH-]=C/C=C/C(C)C  29.7 ± 0.7  26.5 ± 0.7
C=C/C=C/C(=C)C.O=[N+]=O >> C=C[CH+]/C=C(\C)CON=O  16.5 ± 2.1  -30.4 ± 0.7